Lowest calculated barriers found (gas phase, electronic energies; reactants and products apart; closed-shell steps only)

reaction, barrier, reaction energy (kJ/mol)
C[C@]12PSC[C@H]1N[C@H]2S>>C[C@]12PSC[C@H]1[NH2+][C@H]2[S-],129 ± 3,+64 ± 3
C[C@]12PSC[C@H]1N[C@H]2S>>C[C@]1(C=S)PSC[C@H]1N,228 ± 3,-18 ± 3
C[C@]12PSC[C@H]1N[C@H]2S>>C[C@@H]1PSC[C@H]1NC=S,274 ± 3,-77 ± 3
C[C@]12PSC[C@H]1N[C@H]2S>>C/C(=C/S)PSCC=N,280 ± 9,+44 ± 3
CC(NO)C(=N)O>>CC(NO)C(N)=O,147 ± 2,-50 ± 2
CC(NO)C(=N)O>>CC([NH2+][O-])C(=N)O,205 ± 2,+84 ± 2
CC(NO)C(=N)O>>CC(=N)C(=N)O.O,252 ± 2,-128 ± 2
CC(NO)C(=N)O>>CC(C#N)NO.O,285 ± 2,+50 ± 2
CC(NO)C(=N)O>>C[C@H]1N(O)[C@@]1(N)O,304 ± 2,+91 ± 2
CC(NO)C(=N)O>>CC(O)NC(=N)O,362 ± 2,-176 ± 2
CO/C(C)=C/C(C)(C)O>>C=C(C=C(C)C)OC.O,268 ± 2,+51 ± 2
CO/C(C)=C/C(C)(C)O>>C=C(C)/C=C(\C)OC.O,290 ± 2,+52 ± 2
CO/C(C)=C/C(C)(C)O>>C=C(C)OC.CC(C)=O,298 ± 2,+32 ± 2
CO/C(C)=C/C(C)(C)O>>CC(=O)C(C)C(C)(C)O,309 ± 2,-104 ± 2
CO/C(C)=C/C(C)(C)O>>C.C=C(/C=C(/C)O)OC,343 ± 2,+41 ± 2
CC(C)([SiH3])S.ClC1=NC1Cl>>CC(C)([SiH3])SC1=NC1Cl.Cl,125 ± 3,-62 ± 3
CC(C)([SiH3])S.ClC1=NC1Cl>>CC(C)(S)[SiH2]N1[C@@H](Cl)[C@H]1Cl,142 ± 3,-213 ± 3
CC(C)([SiH3])S.ClC1=NC1Cl>>CC(C)([SiH3])SC(Cl)C(=N)Cl,156 ± 9,-186 ± 3